Loss of water, calculated (electronic energies, gas phase; products apart; closed-shell steps only; ±2 kJ/mol)

(reaction energy, barrier; kJ/mol)
CC1=CS[C@@H](C)[C@]1(O)S | CC1=CSC(C)C1=S.O | -2 | 158
OC[OH+][B-](F)(F)F | C=[O+][B-](F)(F)F.O | +80 | 171
C=C=C[C@@H](C)[C@@H](N)O | C=C=CC(C)C=N.O | +61 | 232
CC1(CCO)C[SiH2]C1 | C=CC1(C)C[SiH2]C1.O | +46 | 295
CC(C)(O)C(=S)C1=NC1 | C=C(C)C(=S)C1=NC1.O | +56 | 301
COCCCC(O)Br | COCC/C=C\Br.O | +69 | 333